Calculated relative energies of isomers, eV (gas phase, electronic energies; best shapes found; ±0.02 eV)

isomer,energy
C=CCC(=O)N=C=O,0.00
O=C=NC1C=CCO1,0.46
O=C1N[C@H]2OC=C[C@@H]12,0.54
C=CC(C=O)N=C=O,0.59
N#COC1C=COC1,1.49
O=CN1[C@H]2C=CO[C@H]21,1.66